Calculated reactions, lowest barriers found (electronic energies, gas phase; products apart, ions in contact; closed-shell steps only; machine-learned potential)

Reactions of C=CC(O)/C(F)=C/N=N\C

| product | reaction energy (kJ/mol) | barrier (kJ/mol) | kind |
|---|---|---|---|
| C=C[C@H](O)[C@@H](F)/C=N\N=C | -59 ± 3 | 159 ± 3 | [1,5] hydrogen shift |
| CCC(=O)/C(F)=C/N=N\C | -71 ± 3 | 304 ± 3 |  |
| C/N=N\C=C/F.C=CC=O | 60 ± 3 | 373 ± 3 |  |

Reactions of COC(C)(N)CCF

| product | reaction energy (kJ/mol) | barrier (kJ/mol) | kind |
|---|---|---|---|
| CC(=N)CCF.CO | 58 ± 2 | 217 ± 2 | loss of methanol |
| C=C(N)CCF.CO | 81 ± 2 | 225 ± 2 | loss of methanol |
| C=CC(C)(N)OC.F | 60 ± 2 | 269 ± 2 | loss of hydrogen fluoride |
| CO/C(C)=C\CF.N | 81 ± 2 | 284 ± 2 | loss of ammonia |
| C=C(CCF)OC.N | 69 ± 2 | 297 ± 2 | loss of ammonia |
| CC1(N)CCCO1.F | -36 ± 2 | 363 ± 3 | loss of hydrogen fluoride |
| C.COC(=N)CCF | 26 ± 2 | 387 ± 2 | loss of methane |

Reactions of C[BH2-]C(C=[N+](C)C)[N+](=O)[O-]

| product | reaction energy (kJ/mol) | barrier (kJ/mol) | kind |
|---|---|---|---|
| BC.C/N=C/C=[N+](\[O-])OC | 108 ± 3 | 384 ± 3 |  |
| BC.C/N=C\C=[N+](\[O-])OC | 128 ± 3 | 397 ± 3 |  |

Reactions of COC(=C\Cl)/C(S)=C(/C)N

| product | reaction energy (kJ/mol) | barrier (kJ/mol) | kind |
|---|---|---|---|
| COC1=C(S)[C@](C)(N)[C@@H]1Cl | 9 ± 3 | 165 ± 3 | ring closure (ring of 4) |

Reactions of OC1=CNCNC12OCS2

| product | reaction energy (kJ/mol) | barrier (kJ/mol) | kind |
|---|---|---|---|
| C=S.O=C1NCNC=C1O | -35 ± 3 | 48 ± 3 | retro-[2+2] cycloaddition |
| C=O.OC1=CNCNC1=S | -30 ± 3 | 76 ± 3 | retro-[2+2] cycloaddition |
| C=NC1(/C(O)=C\N)OCS1 | 62 ± 3 | 266 ± 3 |  |

Reactions of CC#CCC1CCN1

| product | reaction energy (kJ/mol) | barrier (kJ/mol) | kind |
|---|---|---|---|
| C1=NCC1.C=C=CC | 100 ± 2 | 218 ± 2 |  |
| CC#C/C=C/CCN | -44 ± 2 | 254 ± 2 |  |
| C=CCC#CC.C=N | 66 ± 2 | 275 ± 9 | retro-[2+2] cycloaddition |
| C/C=C1\CC2CCN12 | -9 ± 2 | 318 ± 2 |  |

Reactions of CC[C@](C)(N)[C@@H](O)Br

| product | reaction energy (kJ/mol) | barrier (kJ/mol) | kind |
|---|---|---|---|
| Br.CCC(C)(N)C=O | 65 ± 2 | 145 ± 2 | loss of hydrogen bromide |
| CCC(C)([NH3+])C=O.[Br-] | 24 ± 3 | 309 ± 2 | loss of bromide |
| C.CCC(=N)C(O)Br | 66 ± 2 | 376 ± 9 | loss of methane |
| CCC(C)N.O=CBr | 79 ± 2 | 406 ± 2 |  |
| CC[C@](N)(O)[C@H](C)Br | -13 ± 2 | 418 ± 2 |  |

Reactions of CCSC1=COC1Cl

| product | reaction energy (kJ/mol) | barrier (kJ/mol) | kind |
|---|---|---|---|
| CCS/C(C=O)=C\Cl | -103 ± 2 | 89 ± 2 | ring opening |
| C=C.S=C1COC1Cl | 90 ± 2 | 196 ± 2 | loss of ethylene |
| C#CSCC.O=CCl | 41 ± 2 | 252 ± 2 | retro-[2+2] cycloaddition |